Calculated reaction path (gas phase, electronic energies; ±0.5 kcal/mol)

C#CC(=C)[C@]1(F)O[C@H]1C → C=C=C=CC(C)C(=O)F

Start (Å)
C -1.057 2.759 1.318
C -0.470 1.706 1.295
C 0.226 0.459 1.235
C 1.254 0.160 2.037
C -0.226 -0.510 0.194
F -1.567 -0.722 0.261
O 0.524 -1.656 0.013
C 0.425 -0.709 -1.097
C -0.325 -1.176 -2.301
H -1.569 3.688 1.351
H 1.594 0.864 2.781
H 1.750 -0.793 1.942
H 1.351 -0.171 -1.266
H -1.249 -1.668 -2.010
H -0.560 -0.328 -2.941
H 0.285 -1.875 -2.870

Saddle point (Å), 49.4 kcal/mol above the start
C -0.501 1.792 0.090
C -0.064 1.294 1.150
C 0.496 0.047 1.509
C 1.157 -0.392 2.574
C 0.200 -0.816 0.219
F -1.085 -1.361 0.469
O 1.056 -1.661 -0.201
C 0.117 0.102 -0.966
C -0.828 -0.171 -2.084
H -0.949 2.575 -0.484
H 1.316 0.228 3.443
H 1.543 -1.402 2.571
H 1.077 0.530 -1.222
H -1.805 -0.455 -1.704
H -0.908 0.704 -2.725
H -0.438 -0.986 -2.693

Product (Å), -22.9 kcal/mol from the start
C 0.100 1.045 -0.192
C 0.396 0.759 1.061
C 0.676 0.439 2.255
C 0.964 0.108 3.498
C 0.365 -1.343 -0.813
F -0.702 -1.838 -0.148
O 1.342 -1.996 -0.941
C 0.100 0.046 -1.324
C -1.210 0.115 -2.112
H -0.156 2.064 -0.466
H 0.957 0.849 4.286
H 1.212 -0.912 3.754
H 0.934 0.277 -1.988
H -2.057 -0.103 -1.465
H -1.334 1.115 -2.523
H -1.205 -0.595 -2.937

Bond lengths, start to saddle to product (Å; atoms in order): C3-C5 1.49, 1.58, 3.56; O7-C8 1.46, 2.14, 2.42; C1-C8 4.48, 2.09, 1.51


C/C=C(\C)C(C)=C(C)C → C=C(C)/C(C)=C(/C)CC ([1,5] hydrogen shift)

Start (Å)
C -1.794 1.488 2.216
C -0.696 0.865 1.412
C -0.634 0.714 0.082
C -1.691 1.179 -0.881
C 0.561 0.084 -0.544
C 1.309 0.998 -1.487
C 0.913 -1.194 -0.311
C 2.115 -1.857 -0.924
C 0.120 -2.130 0.560
H -2.267 0.744 2.862
H -1.396 2.265 2.871
H -2.570 1.934 1.600
H 0.146 0.488 1.984
H -2.090 0.326 -1.433
H -2.517 1.685 -0.391
H -1.267 1.862 -1.618
H 1.253 2.027 -1.133
H 2.359 0.737 -1.577
H 0.876 0.977 -2.490
H 1.799 -2.678 -1.572
H 2.736 -2.300 -0.142
H 2.734 -1.188 -1.511
H -0.836 -1.716 0.860
H -0.051 -3.068 0.027
H 0.682 -2.383 1.464

Saddle point (Å), 39.0 kcal/mol above the start
C -2.396 0.579 1.720
C -0.973 0.207 1.368
C -0.315 0.813 0.261
C -0.939 1.997 -0.437
C 0.790 0.203 -0.361
C 1.478 0.924 -1.495
C 1.025 -1.169 -0.183
C 1.678 -1.951 -1.297
C 0.450 -1.890 0.895
H -2.803 -0.139 2.430
H -2.458 1.565 2.184
H -3.041 0.580 0.843
H -0.358 0.056 2.250
H -1.236 1.763 -1.462
H -1.812 2.364 0.094
H -0.224 2.819 -0.496
H 1.651 1.968 -1.243
H 2.443 0.476 -1.716
H 0.885 0.906 -2.413
H 1.385 -2.997 -1.233
H 2.767 -1.918 -1.210
H 1.417 -1.576 -2.287
H -0.722 -1.131 1.038
H 0.389 -2.968 0.761
H 0.714 -1.620 1.909

Product (Å), 1.8 kcal/mol from the start
C -2.633 0.225 0.665
C -1.238 0.114 1.283
C -0.199 0.808 0.444
C -0.356 2.308 0.342
C 0.769 0.164 -0.230
C 1.711 0.889 -1.162
C 0.972 -1.308 -0.180
C 0.734 -2.052 -1.464
C 1.399 -1.927 0.923
H -3.382 -0.228 1.313
H -2.917 1.264 0.501
H -2.664 -0.284 -0.299
H -1.254 0.571 2.277
H -0.667 2.620 -0.656
H -1.105 2.665 1.046
H 0.577 2.823 0.565
H 1.901 1.908 -0.833
H 2.667 0.369 -1.220
H 1.306 0.944 -2.174
H 0.981 -3.107 -1.360
H 1.333 -1.636 -2.275
H -0.312 -1.964 -1.764
H -0.983 -0.933 1.416
H 1.572 -2.996 0.932
H 1.582 -1.378 1.836

Changing bonds at start, saddle and product (Å; atoms numbered as listed): C9-H23 1.09, 1.40, 2.63; C2-H23 2.64, 1.40, 1.09